Isomers by computed energy, kcal/mol (gas phase, no zero-point energy; best shapes found; ±0.5 kcal/mol)

O=C1CCNCC1  0.0
C=NCCC(C)=O  13.9
C=C1CCNCO1  19.5
C=NCOC(=C)C  31.9
C=C=CCNCO  44.1
C#CCCNCO  44.4

OB(O)C1=CC=CCC=C1  0.0
OB(O)C1C=CC=CC=C1  2.1
OB(O)[C@H]1[C@@H]2C=CC=C[C@@H]21  6.7
OB(O)[C@@H]1[C@@H]2C=C[C@H]3[C@@H]2[C@H]31  30.7
OB(O)[C@@H]1C=C[C@@H]2C=C[C@H]21  62.9